Calculated reactions, lowest barriers found (gas phase, electronic energies; reactants and products apart; closed-shell steps only; from a machine-learned potential)

reaction, barrier, reaction energy (kcal/mol)
CC(=O)[C@@](F)(NS)[C@H](O)F -> C/C(O)=C(\F)NS.O=CF | 45.8 ± 0.7 | 21.0 ± 0.7
CC(=O)[C@@](F)(NS)[C@H](O)F -> CC(=O)C(F)(C=O)NS.F | 50.0 ± 0.7 | 15.4 ± 0.7
CC(=O)[C@@](F)(NS)[C@H](O)F -> C=C(O)[C@@](F)(NS)[C@H](O)F | 76.5 ± 0.7 | 11.8 ± 0.7
C=C(O)[Si@@]1(C)O[C@@H]1O -> C=C(O)[Si](C)(O)C=O | 21.4 ± 0.6 | -29.0 ± 0.6
C=C(O)[Si@@]1(C)O[C@@H]1O -> CC(=O)[Si@@]1(C)O[C@@H]1O | 62.6 ± 0.6 | -4.6 ± 0.6
C=C(O)[Si@@]1(C)O[C@@H]1O -> C#C[Si@@]1(C)O[C@@H]1O.O | 77.6 ± 0.6 | 22.1 ± 0.6
C/C(N)=C\[C@@H](C)[C@@H](C)Cl -> C/C=C(C)\C=C(/C)N.Cl | 53.3 ± 0.6 | 16.4 ± 0.6
C/C(N)=C\[C@@H](C)[C@@H](C)Cl -> C.C=C(N)/C=C/C(C)Cl | 79.9 ± 2.1 | 18.2 ± 0.6
C/C(N)=C\[C@@H](C)[C@@H](C)Cl -> C.C=C(N)/C=C\C(C)Cl | 85.7 ± 0.6 | 19.9 ± 0.6
C/C(N)=C\[C@@H](C)[C@@H](C)Cl -> C[C@@H]1[C@@H]([C@H](C)N)C[C@H]1Cl | 102.4 ± 0.7 | 7.2 ± 0.6
O=C(O)C1=CCNC1 -> [O-]/C(O)=C1/CC=[NH+]C1 | 53.9 ± 0.6 | 39.6 ± 0.6
O=C(O)C1=CCNC1 -> [O-]/C(O)=C1\CC=[NH+]C1 | 54.3 ± 0.6 | 39.5 ± 0.6
O=C(O)C1=CCNC1 -> C=NCC=C=C(O)O | 79.1 ± 0.6 | 58.4 ± 0.6
O=C(O)C1=CCNC1 -> C=NC/C=C/C(=O)O | 82.4 ± 0.6 | 13.0 ± 0.6
O=C(O)C1=CCNC1 -> C=NCC(=C)C(=O)O | 86.0 ± 0.6 | 13.2 ± 0.6
CC1C=CCC1.NC1(P)CC1 -> C[C@@H]1CC[C@H](PC2(N)CC2)C1 | 47.7 ± 0.8 | -22.3 ± 0.8
C[C@@H]1C[C@@H]1OCS -> C=S.C[C@@H]1C[C@@H]1O | 41.0 ± 0.5 | 19.8 ± 0.5
C[C@@H]1C[C@@H]1OCS -> C=C(C)COCS | 69.6 ± 0.5 | -7.7 ± 0.5
C[C@@H]1C[C@@H]1OCS -> C=CC(C)OCS | 69.6 ± 2.1 | -8.2 ± 0.5
C[C@@H]1C[C@@H]1OCS -> CC1C=C1.OCS | 86.6 ± 0.5 | 41.5 ± 0.5
C[C@@H]1C[C@@H]1OCS -> C=O.C[C@@H]1C[C@@H]1S | 87.6 ± 0.5 | 10.9 ± 0.5
OC1(P)CC1 -> O.P=C1CC1 | 57.9 ± 0.4 | 18.3 ± 0.4
OC1(P)CC1 -> CCC(O)=P | 60.8 ± 2.0 | -16.2 ± 0.3
OC1(P)CC1 -> O=C1CC1.P | 61.4 ± 0.4 | 26.8 ± 0.4
OC1(P)CC1 -> CCC(=O)P | 71.0 ± 0.4 | -21.1 ± 0.3
OC1(P)CC1 -> C=C.O=C=P.[H][H] | 79.9 ± 0.3 | 28.7 ± 0.3
OC1(P)CC1 -> O.PC1=CC1 | 83.1 ± 0.3 | 34.2 ± 0.3
C/C(N)=C\CF.CC1(C)C=C1Br -> CC(=N)[C@@H](CF)[C@H]1[C@H](Br)C1(C)C | 14.6 ± 0.8 | -52.7 ± 0.8
S=CC1=CS1.SCSCBr -> S/C=C1\SC1SCSCBr | 21.5 ± 0.7 | -43.4 ± 0.7
S=CC1=CS1.SCSCBr -> BrCSCSS/C=C1\CS1 | 22.2 ± 0.8 | -49.6 ± 0.7
S=CC1=CS1.SCSCBr -> SC(SCSCBr)C1=CS1 | 33.0 ± 0.7 | -19.3 ± 0.7
S=CC1=CS1.SCSCBr -> S/C=C1/S[C@@H]1[C@H](Br)SCS | 36.0 ± 0.8 | -42.7 ± 0.7
N#COC=O.O=S=C1NC1=O -> O=COC1=NC2(NC2=O)SO1 | 17.5 ± 0.8 | -42.9 ± 0.8
BC(=C=CC)C(C)C -> BC#CCC.C=CC | 57.0 ± 0.6 | 21.2 ± 0.6
BC(=C=CC)C(C)C -> B/C(C#CC)=C/C.C | 90.5 ± 0.6 | 17.5 ± 0.6
BC(=C=CC)C(C)C -> BC(C1=CC1)C(C)C | 94.9 ± 0.6 | 29.5 ± 0.6
CC(=S)N[C@@H]1C[C@@H]1C -> C/C(S)=N\[C@@H]1C[C@@H]1C | 37.9 ± 0.6 | 11.3 ± 0.6
CC(=S)N[C@@H]1C[C@@H]1C -> C=C(S)N[C@@H]1C[C@@H]1C | 59.0 ± 0.6 | 19.0 ± 0.6
CC(=S)N[C@@H]1C[C@@H]1C -> C=C(C)CNC(C)=S | 66.8 ± 2.1 | -7.5 ± 0.6
CC(=S)N[C@@H]1C[C@@H]1C -> CC(=S)CC(C)C=N | 71.6 ± 0.6 | 0.3 ± 0.6
CC(=S)N[C@@H]1C[C@@H]1C -> C[C@]1(S)C[C@H]2C[C@H]2N1 | 73.3 ± 0.6 | 7.1 ± 0.6
CC(=S)N[C@@H]1C[C@@H]1C -> CC(=S)C(C)CC=N | 75.2 ± 0.6 | 1.4 ± 0.6
CC(=S)N[C@@H]1C[C@@H]1C -> CC(=N)S.CC1C=C1 | 75.8 ± 0.6 | 56.9 ± 0.6
CC(=S)N[C@@H]1C[C@@H]1C -> CCCC1N=C(C)S1 | 78.5 ± 0.6 | -3.1 ± 0.6
CC(=S)N[C@@H]1C[C@@H]1C -> C=CC(C)NC(C)=S | 79.9 ± 0.6 | -6.7 ± 0.6